Calculated reactions and barriers (electronic energies, gas phase; products apart; closed-shell steps only)

reactant: FCC1([NH:3][CH2:2][OH:1])OCCCO1
product: FCC1([NH2:3])OCCCO1.[O:1]=[CH2:2]
bonds: broken O1–H4, C2–N3; formed N3–H4
barrier: 185 ± 3 kJ/mol
reaction energy: 67 ± 3 kJ/mol

reactant: OCN[C:1]1([CH2:2]F)OCCC[O:3]1
product: OCN/[C:1](OCCC[OH:3])=[CH:2]/F
bonds: broken C1–O3, C2–H4; formed O3–H4
barrier: 189 ± 3 kJ/mol
reaction energy: 72 ± 3 kJ/mol

reactant: FCC1([NH:3][CH2:2][OH:1])OCCCO1
product: FCC1([N:3]=[CH2:2])OCCCO1.[OH2:1]
bonds: broken O1–C2, N3–H4; formed O1–H4
barrier: 249 ± 3 kJ/mol
reaction energy: 58 ± 3 kJ/mol

reactant: OC[NH:1][C:2]1(CF)OCC[CH2:3][O:4]1
product: OC[NH:1][CH2:3]CCO[C:2](CF)=[O:4]
bonds: broken N1–C2, C3–O4; formed N1–C3
barrier: 249 ± 3 kJ/mol
reaction energy: -39 ± 3 kJ/mol

reactant: OC[NH:1][C:2]1(CF)OCCC[O:3]1
product: OC/[N:1]=[C:2](\CF)OCCC[OH:3]
bonds: broken N1–H4, C2–O3; formed O3–H4
barrier: 252 ± 3 kJ/mol
reaction energy: 33 ± 3 kJ/mol

reactant: OCNC1(CF)OC[CH2:1][CH2:2][O:3]1
product: OCNC(CF)(OC[CH:1]=[CH2:2])[OH:3]
bonds: broken C1–H4, C2–O3; formed O3–H4
barrier: 344 ± 3 kJ/mol
reaction energy: 43 ± 3 kJ/mol

* * *

reactant: C[C@@H]1C[C@@:1](C)([CH2:2]O)[C:3]1=S
product: CC(C/[C:1](C)=[CH:2]/O)[CH:3]=S
bonds: broken C1–C3, C2–H4; formed C3–H4
barrier: 205 ± 3 kJ/mol
reaction energy: 5 ± 3 kJ/mol

reactant: C[C@@H]1C[C@:1](CO)([CH3:2])[C:3]1=S
product: CC(C[C:1](CO)=[CH2:2])[CH:3]=S
bonds: broken C1–C3, C2–H4; formed C3–H4
barrier: 251 ± 3 kJ/mol
reaction energy: 25 ± 3 kJ/mol

reactant: C[C@@]1(CO)C[C@@H:2]([CH3:1])[C:3]1=S
product: CC(CO)(C[CH:2]=[CH2:1])[CH:3]=S
bonds: broken C1–H4, C2–C3; formed C3–H4
barrier: 262 ± 3 kJ/mol
reaction energy: 25 ± 3 kJ/mol

reactant: C[C@H]1C[C@:1](C)([CH2:2][OH:3])[C:4]1=S
product: C[C@@H](C[C@@H:1](C)[CH:2]=[O:3])[CH:4]=S
bonds: broken C1–C4, C2–H5, O3–H6; formed C1–H5, C4–H6
barrier: 314 ± 3 kJ/mol
reaction energy: -23 ± 3 kJ/mol

reactant: C[C@@]1(C[OH:2])C[C@@H:1](C)[C:3]1=S
product: CC1(C[CH2:1]C)C[O:2][C:3]1=S
bonds: broken C1–C3, O2–H4; formed C1–H4, O2–C3
barrier: 346 ± 3 kJ/mol
reaction energy: -25 ± 3 kJ/mol

* * *

reactant: C=N[C@@:1]1(C)C(=O)[C@@H:2]1N
product: C=N/[C:1](C)=C(/[O-])[CH:2]=[NH2+]
bonds: broken C1–C2
barrier: 32 ± 2 kJ/mol
reaction energy: -78 ± 2 kJ/mol

reactant: C=N[C@@:1]1(C)[C:2](=O)[C@@H:3]1N
product: C=N/[C:1](C)=[CH:3]/N.[O+]#[C-:2]
bonds: broken C1–C2, C2–C3
barrier: 124 ± 2 kJ/mol
reaction energy: -107 ± 2 kJ/mol

* * *

reactant: CC[C@@H](C)C[O:1][C@@H:2](CC)[CH2:3]N
product: CC/[CH:2]=[CH:3]\N.CCC(C)C[OH:1]
bonds: broken O1–C2, C3–H4; formed O1–H4
barrier: 307 ± 3 kJ/mol
reaction energy: 59 ± 3 kJ/mol

reactant: CC[C@@H](C)CO[C@@H:1](CC)[CH2:2][NH2:3]
product: CCC(C)CO[C:1](CC)=[CH2:2].[NH3:3]
bonds: broken C1–H4, C2–N3; formed N3–H4
barrier: 314 ± 3 kJ/mol
reaction energy: 37 ± 3 kJ/mol

* * *

reactant: CC(C)/C=[N:1]/C(C)[SH:2]
product: CC(C)/C=[NH+:1]/C(C)[S-:2]
bonds: broken S2–H3; formed N1–H3
barrier: 132 ± 2 kJ/mol
reaction energy: 89 ± 2 kJ/mol

reactant: CC(C)/C=N/[CH:1]([CH3:2])[SH:3]
product: CC(C)/C=N/[CH:1]=[CH2:2].[SH2:3]
bonds: broken C1–S3, C2–H4; formed S3–H4
barrier: 230 ± 3 kJ/mol
reaction energy: 84 ± 2 kJ/mol

reactant: C[CH:1](C)/C=N/[CH:2](C)[SH:3]
product: C[C:1](C)=C/N=[CH:2]/C.[SH2:3]
bonds: broken C1–H4, C2–S3; formed S3–H4
barrier: 250 ± 2 kJ/mol
reaction energy: 63 ± 2 kJ/mol

reactant: CC(C)/[CH:1]=N/[CH:2](C)[SH:3]
product: CC(C)[CH2:1]/N=[C:2](/C)[SH:3]
bonds: broken C2–H4, S3–H5; formed C1–H5, S3–H4
barrier: 266 ± 9 kJ/mol
reaction energy: -22 ± 2 kJ/mol

reactant: CC(S)/[N:2]=C/[CH:1](C)C
product: CC(S)[NH:2]C=[C:1](C)C
bonds: broken C1–H3; formed N2–H3
barrier: 305 ± 2 kJ/mol
reaction energy: 6 ± 2 kJ/mol

* * *

reactant: C#CC(O)(CC)C([OH:1])=[S:2]
product: C#CC(O)(CC)C(=[O:1])[SH:2]
bonds: broken O1–H3; formed S2–H3
barrier: 130 ± 3 kJ/mol
reaction energy: -10 ± 3 kJ/mol

reactant: CC[C:2](O)(C#[CH:1])[C:3](=S)[OH:4]
product: CC[C:2](O)=C=[CH2:1].S=[C:3]=[O:4]
bonds: broken C2–C3, O4–H5; formed C1–H5
barrier: 151 ± 3 kJ/mol
reaction energy: -53 ± 3 kJ/mol

reactant: C#C[C:1](O)(C(O)=[S:4])[CH2:2][CH3:3]
product: C#C/[C:1](O)=C(\O)[SH:4].[CH2:2]=[CH2:3]
bonds: broken C1–C2, C3–H5; formed S4–H5
barrier: 227 ± 3 kJ/mol
reaction energy: 165 ± 3 kJ/mol

reactant: C[CH2:3][C:2](O)(C#[CH:1])[C:4](O)=[S:5]
product: C[CH2:3][C:4]1(O)[C:2](O)=C=[CH:1][S:5]1
bonds: broken C2–C3; formed C1–S5, C3–C4
barrier: 238 ± 3 kJ/mol
reaction energy: 100 ± 3 kJ/mol

reactant: CC[C:2](O)(C#[CH:1])[C:3](O)=S
product: CC[C:2](O)=C=[CH:1][C:3](O)=S
bonds: broken C2–C3; formed C1–C3
barrier: 247 ± 3 kJ/mol
reaction energy: -27 ± 3 kJ/mol

reactant: CCC(C(O)=S)([C:2]#[CH:1])[OH:3]
product: CCC1(C(O)=S)[C:2](=[CH2:1])[O:3]1
bonds: broken O3–H4; formed C1–H4, C2–O3
barrier: 330 ± 3 kJ/mol
reaction energy: 5 ± 3 kJ/mol